Calculated reaction energies (electronic energies, gas phase; relative to separate molecules; products apart, ions in contact; closed-shell steps only; machine-learned potential)

{"reactant": "CC=C=C=C(C)OCF", "reactions_kcal_mol": [{"product": "CC#C/C=C/C.O=CF", "reaction_energy": -11, "error": 1}, {"product": "CCC#C[C-](C)/[O+]=C/F", "reaction_energy": 42, "error": 2, "type": "[1,6] hydrogen shift"}]}

{"reactant": "CC(=O)[C@H]1C[C@]1(C)CC#CO", "reactions_kcal_mol": [{"product": "CC(=O)[C@H]1C[C@]1(C)CC=C=O", "reaction_energy": -29, "error": 1}]}

{"reactant": "N=C(O)CCSN(N)CS", "reactions_kcal_mol": [{"product": "N=C(O)CCS[NH+](N)C[S-]", "reaction_energy": 24, "error": 1, "type": "[1,3] hydrogen shift"}, {"product": "N/N=C/S.N=C(O)CCS", "reaction_energy": 4, "error": 1}, {"product": "N#CCCS.N=NCS.O", "reaction_energy": 19, "error": 1}, {"product": "N=C=CCSN(N)CS.O", "reaction_energy": 36, "error": 1, "type": "loss of water"}, {"product": "CCSN(N)CS.N=C=O", "reaction_energy": 4, "error": 1, "type": "loss of isocyanic acid"}]}

{"reactant": "C=C=C=C=NO.CSC(N)C#N", "reactions_kcal_mol": [{"product": "CSC(N)C1=N/C(=N/O)C#CC1", "reaction_energy": -16, "error": 1, "type": "[4+2] cycloaddition"}, {"product": "CSC(N)C1=NCC#C/C1=N\\O", "reaction_energy": -16, "error": 1, "type": "[4+2] cycloaddition"}]}

{"reactant": "C=C(Br)C1(P)CSN1", "reactions_kcal_mol": [{"product": "C=C(Br)C(=P)CSN", "reaction_energy": -12, "error": 1}, {"product": "C=C(Br)C(=N)P.C=S", "reaction_energy": 10, "error": 1, "type": "retro-[2+2] cycloaddition"}, {"product": "C[C@]1(Br)P[C@@]12CSN2", "reaction_energy": -4, "error": 1}, {"product": "Br.C#CC1(P)CSN1", "reaction_energy": 34, "error": 1, "type": "loss of hydrogen bromide"}]}

{"reactant": "C=C1OS1.C=C1[C@H](N)[C@@H]1O", "reactions_kcal_mol": [{"product": "N[C@@H]1[C@H](O)[C@]12CCC(=O)S2", "reaction_energy": -105, "error": 1}]}

{"reactant": "CNSC(=N)N.OC(S)=C=S", "reactions_kcal_mol": [{"product": "CNSC(N)=[NH2+].OC([S-])=C=S", "reaction_energy": -6, "error": 1, "type": "hydrogen transfer between molecules"}]}

{"reactant": "CBC(C)(C)C(=N)Cl", "reactions_kcal_mol": [{"product": "C[BH-](Cl)C(C)(C)C#[NH+]", "reaction_energy": 0, "error": 1, "type": "[1,3] shift of a group"}, {"product": "CBNC(Cl)=C(C)C", "reaction_energy": -25, "error": 1, "type": "[1,3] shift of a group"}]}